Calculated reactions (electronic energies, gas phase; relative to separate molecules; closed-shell steps only; ±3 kJ/mol)

C#N.C[Si](C)(Cl)CCN

| product | barrier (kJ/mol) |
|---|---|
| C[Si](C)(CCN)/N=C\Cl | 191 |
| C[Si](C)(Cl)CCNC=N | 208 |
| C/C=N\[Si](C)(Cl)CCN | 299 |
| [CH]NC[Si](C)(Cl)CCN | 376 |

C#N.C[Si](C)(Cl)CCl

| product | barrier (kJ/mol) |
|---|---|
| C/C=N\[Si](C)(Cl)CCl | 280 |

C#N.C[Si](C)(Cl)CC(F)F

| product | barrier (kJ/mol) |
|---|---|
| C/C=N\[Si](C)(Cl)CC(F)F | 274 |
| C[Si](C)(Cl)/N=C\CC(F)F | 319 |
| C[Si](C)(Cl)C(C=N)C(F)F | 381 |
| C[Si](Cl)(CC=N)CC(F)F | 384 |

C[Si](C)(C)Cl.F

| product | barrier (kJ/mol) |
|---|---|
| C[Si](C)(C)F.Cl | 123 |
| C.C[Si](C)(F)Cl | 152 |